Calculated start, saddle point and product (electronic energies, gas phase; from a machine-learned potential, ±3 kJ/mol)

CC(F)(S)C(=C=N)CO → CC(=S)C(=C=N)CO.F (loss of hydrogen fluoride)

Start (Å)
C 0.362 1.794 0.634
C 0.656 0.332 0.399
F 1.647 0.268 -0.601
S 1.315 -0.489 1.881
C -0.514 -0.476 -0.080
C -1.720 0.047 -0.108
N -2.867 0.457 0.001
C -0.276 -1.865 -0.626
O 0.214 -1.861 -1.954
H -0.394 1.906 1.406
H 1.270 2.301 0.953
H 0.009 2.248 -0.292
H 2.339 0.357 2.049
H -3.240 0.951 -0.805
H 0.414 -2.390 0.040
H -1.212 -2.417 -0.649
H 1.011 -1.325 -1.961

Saddle point (Å), 154 kJ/mol above the start
C 0.126 1.742 0.996
C 0.330 0.281 0.794
F 1.861 0.420 -0.569
S 1.505 -0.519 1.835
C -0.597 -0.489 0.048
C -1.672 0.130 -0.459
N -2.730 0.599 -0.773
C -0.261 -1.880 -0.448
O 0.553 -1.792 -1.592
H -0.493 1.874 1.887
H 1.086 2.211 1.181
H -0.357 2.211 0.143
H 2.270 -0.096 0.666
H -2.897 1.085 -1.645
H 0.229 -2.416 0.366
H -1.166 -2.413 -0.731
H 1.224 -1.112 -1.412

Product (Å), -25 kJ/mol from the start
C -0.403 1.770 1.525
C 0.240 0.563 0.897
F 3.078 -1.710 -0.660
S 1.773 0.159 1.343
C -0.544 -0.181 -0.055
C -1.762 0.274 -0.354
N -2.916 0.584 -0.535
C -0.077 -1.428 -0.778
O 0.653 -1.131 -1.946
H -1.375 1.512 1.946
H 0.235 2.175 2.302
H -0.564 2.538 0.767
H 2.698 -1.188 0.030
H -3.166 1.217 -1.287
H 0.511 -2.026 -0.081
H -0.953 -2.007 -1.066
H 1.585 -1.283 -1.762

Bond lengths, start to saddle to product (Å; atoms in order): C2–F3 1.41, 2.05, 3.96; S4–H13 1.34, 1.46, 2.10; F3–H13 2.74, 1.40, 0.94